Calculated start, saddle point and product (gas phase, electronic energies; ±0.6 kcal/mol)

C=C=C1N[C@@H](C)O[C@H]1C → C=C=C(/N=C/C)C(C)O

Reactant (Å):
C 0.39 0.70 -3.30
C 0.06 0.39 -2.07
C -0.24 0.12 -0.82
N -0.77 -1.10 -0.32
C -0.89 -0.90 1.12
C -0.57 -2.13 1.92
O 0.01 0.15 1.45
C -0.07 1.06 0.36
C 1.15 1.94 0.32
H 1.38 0.50 -3.68
H -0.32 1.16 -3.97
H -0.17 -1.88 -0.54
H -1.91 -0.55 1.33
H 0.45 -2.45 1.72
H -0.67 -1.92 2.98
H -1.26 -2.93 1.66
H -0.98 1.67 0.47
H 2.04 1.32 0.24
H 1.21 2.54 1.22
H 1.10 2.60 -0.54

Transition state (Å), 66.4 kcal/mol above it:
C -0.39 0.89 -3.27
C -0.27 0.46 -2.04
C -0.10 0.08 -0.81
N -0.21 -1.24 -0.27
C -0.94 -1.07 0.87
C -0.98 -2.18 1.86
O 0.38 0.04 1.46
C 0.32 0.99 0.38
C 1.65 1.66 0.18
H 0.44 0.86 -3.97
H -1.33 1.28 -3.64
H 0.70 -0.88 0.67
H -1.78 -0.38 0.89
H -0.04 -2.73 1.85
H -1.18 -1.81 2.86
H -1.78 -2.86 1.57
H -0.46 1.72 0.61
H 2.42 0.91 -0.03
H 1.94 2.23 1.06
H 1.59 2.33 -0.68

Product (Å), at 6.5 kcal/mol:
C -0.31 0.46 -2.66
C -0.08 0.36 -1.38
C 0.19 0.22 -0.10
N -0.25 -0.88 0.68
C -1.40 -1.37 0.45
C -1.91 -2.56 1.20
O 2.13 0.40 1.27
C 1.09 1.15 0.69
C 1.71 2.26 -0.13
H 0.36 -0.00 -3.38
H -1.16 1.00 -3.04
H 1.73 -0.41 1.61
H -2.05 -0.94 -0.32
H -1.19 -2.86 1.96
H -2.87 -2.32 1.67
H -2.08 -3.39 0.52
H 0.47 1.59 1.49
H 2.30 1.84 -0.93
H 2.35 2.86 0.51
H 0.94 2.90 -0.56

Changing bonds at start, saddle and product (Å; atoms numbered as listed): N4-H12 1.01, 1.36, 2.24; C5-O7 1.42, 1.82, 4.04; O7-H12 2.85, 1.25, 0.96